Computed reactions, easiest found (gas phase, electronic energies; products apart; closed-shell steps only; from a machine-learned potential)

reactant: CC(CN)(CON)S[SiH3]
product: CC(S)(CN[SiH3])CON
barrier: 28.0 ± 0.6 kcal/mol
reaction energy: 3.2 ± 0.6 kcal/mol

reactant: CC(CN)(CON)S[SiH3]
product: CC1(CON)CN[SiH2]S1.[H][H]
barrier: 41.5 ± 0.6 kcal/mol
reaction energy: -1.7 ± 0.6 kcal/mol

reactant: CC(CN)(CON)S[SiH3]
product: C/C(=C/N)CON.[SiH3]S
barrier: 63.3 ± 0.6 kcal/mol
reaction energy: 18.9 ± 0.6 kcal/mol

* * *

reactant: C=C(CCO)OC(C)N
product: CC(=O)CCO.CC=N
barrier: 34.4 ± 0.6 kcal/mol
reaction energy: 0.9 ± 0.6 kcal/mol

reactant: C=C(CCO)OC(C)N
product: C=C(O)CCO.CC=N
barrier: 47.2 ± 0.6 kcal/mol
reaction energy: 13.2 ± 0.6 kcal/mol

reactant: C=C(CCO)OC(C)N
product: CC(N)CC(=O)CCO
barrier: 51.0 ± 0.6 kcal/mol
reaction energy: -17.0 ± 0.6 kcal/mol

reactant: C=C(CCO)OC(C)N
product: C=CC(=C)OC(C)N.O
barrier: 70.9 ± 0.6 kcal/mol
reaction energy: 7.5 ± 0.6 kcal/mol

* * *

reactant: CC(C)=NC(C)(C)C
product: C=C(C)NC(C)(C)C
barrier: 61.6 ± 0.6 kcal/mol
reaction energy: 1.7 ± 0.6 kcal/mol

reactant: CC(C)=NC(C)(C)C
product: C.C=C(C)N=C(C)C
barrier: 75.8 ± 0.6 kcal/mol
reaction energy: 14.3 ± 0.6 kcal/mol

* * *

reactant: C[C@@]1(O)C[C@@]1(O)N=N
product: CC1(O)CC(O)=[N+]1[NH-]
barrier: 39.0 ± 0.6 kcal/mol
reaction energy: 9.0 ± 0.6 kcal/mol

reactant: C[C@@]1(O)C[C@@]1(O)N=N
product: CC1(O)CNN=C1O
barrier: 41.8 ± 2.1 kcal/mol
reaction energy: -29.4 ± 0.6 kcal/mol

reactant: C[C@@]1(O)C[C@@]1(O)N=N
product: CC1(O)CC(O)=NN1
barrier: 42.4 ± 2.1 kcal/mol
reaction energy: -36.4 ± 0.6 kcal/mol

reactant: C[C@@]1(O)C[C@@]1(O)N=N
product: C=C(O)C/C(O)=N/N
barrier: 48.7 ± 0.6 kcal/mol
reaction energy: -24.0 ± 0.6 kcal/mol

reactant: C[C@@]1(O)C[C@@]1(O)N=N
product: CC1(O)C[C-]1[OH2+].N#N
barrier: 49.6 ± 0.7 kcal/mol
reaction energy: 30.1 ± 0.6 kcal/mol

reactant: C[C@@]1(O)C[C@@]1(O)N=N
product: CC(=O)C(C)(O)N=N
barrier: 71.3 ± 0.6 kcal/mol
reaction energy: -22.0 ± 0.6 kcal/mol

* * *

reactant: NC[C@@H](C(F)F)[C@@H](O)S
product: NCC(C=S)C(F)F.O
barrier: 33.2 ± 0.6 kcal/mol
reaction energy: 15.2 ± 0.6 kcal/mol

reactant: NC[C@@H](C(F)F)[C@@H](O)S
product: NCC(C=O)C(F)F.S
barrier: 51.6 ± 0.6 kcal/mol
reaction energy: 12.3 ± 0.6 kcal/mol

* * *

reactant: FC1(F)C2=NC21
product: FC(F)=C1C=N1
barrier: 34.8 ± 0.5 kcal/mol
reaction energy: -18.9 ± 0.5 kcal/mol

* * *

reactant: CCC(CC)=C(N)CO
product: CCC(CC)C1(N)CO1
barrier: 48.6 ± 0.6 kcal/mol
reaction energy: 9.0 ± 0.6 kcal/mol

reactant: CCC(CC)=C(N)CO
product: C=C(N)C(O)(CC)CC
barrier: 67.6 ± 0.6 kcal/mol
reaction energy: -5.0 ± 0.6 kcal/mol

reactant: CCC(CC)=C(N)CO
product: C.C=C(CC)C(=N)CO
barrier: 68.1 ± 0.6 kcal/mol
reaction energy: 13.2 ± 0.6 kcal/mol

reactant: CCC(CC)=C(N)CO
product: C=C(N)/C(=C/C)CC.O
barrier: 71.1 ± 0.7 kcal/mol
reaction energy: 7.1 ± 0.6 kcal/mol

reactant: CCC(CC)=C(N)CO
product: CCC(CC)C(=N)CO
barrier: 75.4 ± 0.6 kcal/mol
reaction energy: -6.0 ± 0.6 kcal/mol

reactant: CCC(CC)=C(N)CO
product: C.C=C(CC)/C(N)=C/O
barrier: 75.8 ± 2.1 kcal/mol
reaction energy: 14.0 ± 0.6 kcal/mol

reactant: CCC(CC)=C(N)CO
product: CCC(CC)=C([NH3+])[CH-]O
barrier: 78.2 ± 0.7 kcal/mol
reaction energy: 63.3 ± 0.7 kcal/mol

* * *

reactant: FC(=C=S)N(C=S)C1=CC1
product: FC1=C([S-])C2CC2=[N+]1C=S
barrier: 29.9 ± 0.7 kcal/mol
reaction energy: -15.4 ± 2.1 kcal/mol

reactant: FC(=C=S)N(C=S)C1=CC1
product: F/C(=C\[S-])[N+](C=S)=C1C=C1
barrier: 46.2 ± 0.7 kcal/mol
reaction energy: 20.4 ± 2.1 kcal/mol